Ring closure (ring of 4), calculated (gas phase, electronic energies; closed-shell steps only)

barrier, reaction energy in kcal/mol
- S=CC1=CN=C=C1 → C1=CC2=CSC2N=1: 20 ± 2, 17 ± 2
- O=C=CC(=O)S → O=C1C=C(S)O1: 21 ± 1, 20 ± 1
- C=C(C)N=C=C(O)C(=C)ON → C=C(C)/N=C1/CC(ON)=C1O: 26 ± 1, -13 ± 1
- C=CC(Cl)=C=C/C(C)=C\C → C=C/C(Cl)=C1/C=C(C)C1C: 39 ± 1, -9 ± 1
- C=C(N)C(C)=C(C)C → CC1=C(N)CC1(C)C: 41 ± 1, 3 ± 1
- C=C(Br)C(=N)C(C)CN → CC(CN)C1=C(Br)CN1: 48 ± 1, 16 ± 1
- C/C=C\C=C(C)C → CC1C=CC1(C)C: 52 ± 1, 12 ± 1
- C=N/C=N\CN → NCN1C=NC1: 53 ± 1, 10 ± 1
- NC1=CSC(Cl)=C=C1 → NC1=CC2=C(Cl)SC12: 54 ± 1, 19 ± 1
- C#CCN(C)CS → C[N+]1(CS)C=[C-]C1: 60 ± 1, 54 ± 1
- C=C1/C(=C\O)OCC1C → C[C@@H]1COC2=C1C[C@@H]2O: 62 ± 1, 23 ± 1
- O=CC1=C(Br)C1 → BrC12CC1=CO2: 64 ± 1, 50 ± 1